Hydrogen transfer between molecules, calculated reaction energy (electronic energies, gas phase; relative to the pair in contact; products in contact; ±1.1 kcal/mol)

(reaction energy; kcal/mol)
C=[N+]([O-])[O-].O=C(Cl)Cc1ccc(Cl)cc1 | C=[N+]([O-])O.[O-]/C(Cl)=C\c1ccc(Cl)cc1 | -2.4
C=[N+]([O-])[O-].O=C(Cl)Cc1ccc(Cl)cc1 | C[N+](=O)[O-].[O-]/C(Cl)=C\c1ccc(Cl)cc1 | -16.5
C=C=CCCl.C=[N+]([O-])[O-] | C=[C-]/C=C/Cl.C[N+](=O)[O-] | 21.1
C=[N+]([O-])[O-].O=C(Cl)Cc1ccc(Cl)cc1 | C[N+](=O)[O-].O=C(Cl)Cc1[c-]cc(Cl)cc1 | 32.2